[1,6] hydrogen shift, calculated barrier and reaction energy (gas phase, no zero-point energy; closed-shell steps only; from a machine-learned potential, ±0.6 kcal/mol)

(barrier, reaction energy; kcal/mol)
CC(C)=C(C)SC#CF → C=C(C)/C(C)=[S+]\[C-]=C\F: 31.2, 8.5
C=C=NC1=C(O)CC1 → CC#[N+]C1=C([O-])CC1: 35.0, 3.9
C=C1C=C(SN)C1 → CC1=C[C-]([S+]=N)C1: 76.2, 17.2
[NH2+]=C1C=CC(=CCC2CC2)C=C1 → N=C1C=CC(CCC2CC2)=C[CH+]1: 109.7, 42.2